Loss of hydrogen chloride, calculated (electronic energies, gas phase; products apart; closed-shell steps only; ±2 kJ/mol)

reaction energy in kJ/mol
CC(CCl)CCCCl → C=C(C)CCCCl.Cl: 68
COC(Cl)(CC(F)F)OC → COC1(OC)CC1(F)F.Cl: 171
CCC(O)(Cl)/N=C/C=O → CC/C(O)=N\C=C=O.Cl: 49
CCC(Cl)CCN → C/C=C/CCN.Cl: 79
CCC(Cl)CCN → CC/C=C\CN.Cl: 90
NCC(CO)CCl → C=C(CN)CO.Cl: 68